Lowest calculated barriers found (electronic energies, gas phase; reactants and products apart; closed-shell steps only; machine-learned potential)

From CCC1C=NC=C1F
* CCC1=C(F)C=NC1, barrier 26.6 ± 0.6 kcal/mol   ΔE -5.7 ± 0.6 kcal/mol
* CCC1=CN=CC1F, barrier 32.4 ± 0.6 kcal/mol   ΔE 1.3 ± 0.6 kcal/mol
* CCC1C=C(F)C=N1, barrier 39.6 ± 0.6 kcal/mol   ΔE -4.7 ± 0.6 kcal/mol
* CCC1(F)C=CN=C1, barrier 44.7 ± 0.6 kcal/mol   ΔE 0.5 ± 0.6 kcal/mol
* C=C.Fc1cc[nH]c1, barrier 57.4 ± 0.6 kcal/mol   ΔE 10.9 ± 0.6 kcal/mol
* F[C@@H]1[C@@H]2C=N[C@H]1CC2, barrier 65.6 ± 2.1 kcal/mol   ΔE -9.6 ± 0.6 kcal/mol

From C[C@@H]1C[C@H](S)S1.FOC1CNO1
* CC1C[C-](S)[S+]1OC1CNO1.F, barrier 12.8 ± 0.8 kcal/mol   ΔE -40.4 ± 0.9 kcal/mol

From C/N=C(\N)S
* CNC(N)=S, barrier 22.9 ± 0.4 kcal/mol   ΔE -15.0 ± 0.3 kcal/mol
* C=NC(=N)S.[H][H], barrier 63.6 ± 0.4 kcal/mol   ΔE 37.0 ± 0.3 kcal/mol

From CCC(C(=O)O)C(=O)O
* CCC=C(O)O.O=C=O, barrier 31.5 ± 0.4 kcal/mol   ΔE 18.8 ± 0.4 kcal/mol
* CCC1C(=O)OC1(O)O, barrier 46.5 ± 0.4 kcal/mol   ΔE 22.5 ± 0.4 kcal/mol
* C=C.O=C(O)C=C(O)O, barrier 66.5 ± 0.4 kcal/mol   ΔE 33.0 ± 0.4 kcal/mol
* CCC(C(=O)O)=C(O)O, barrier 67.2 ± 0.4 kcal/mol   ΔE 6.7 ± 0.4 kcal/mol
* CCC(=C=O)C(=O)O.O, barrier 75.1 ± 0.4 kcal/mol   ΔE 29.3 ± 0.4 kcal/mol

From CC(C)(C)NN.CP1CCC1=S
* CP(CCC=S)N(N)C(C)(C)C, barrier 50.8 ± 0.9 kcal/mol   ΔE -19.6 ± 0.8 kcal/mol

From C=CCC(C)CCCl
* C/C=C\CCl.C=CC, barrier 60.8 ± 0.6 kcal/mol   ΔE 24.0 ± 0.6 kcal/mol
* C=CC.C=CCCCl, barrier 61.8 ± 0.6 kcal/mol   ΔE 24.6 ± 0.6 kcal/mol
* C=CCC(C)C=C.Cl, barrier 61.9 ± 0.6 kcal/mol   ΔE 19.1 ± 0.6 kcal/mol
* C[C@@H]1CCC[C@H](Cl)C1, barrier 72.0 ± 0.6 kcal/mol   ΔE -24.9 ± 0.6 kcal/mol
* CC(CCCl)C1CC1, barrier 77.8 ± 2.1 kcal/mol   ΔE 4.6 ± 0.6 kcal/mol
* ClCCC1CCCC1, barrier 111.1 ± 0.6 kcal/mol   ΔE -15.1 ± 0.6 kcal/mol

From C=C/C=C\N=C(\C)N(S)CO
* CC1(N(S)CO)CC=CC=N1, barrier 33.5 ± 0.8 kcal/mol   ΔE -16.0 ± 0.8 kcal/mol
* C=CC(/C=N/C(C)=N/S)CO, barrier 56.5 ± 0.8 kcal/mol   ΔE -4.3 ± 0.8 kcal/mol

From CC1C[SiH2]C1=O
* CC1C[SiH2]1.[C-]#[O+], barrier 44.2 ± 0.4 kcal/mol   ΔE 14.7 ± 0.4 kcal/mol
* C=CC.O=C=[SiH2], barrier 49.5 ± 0.5 kcal/mol   ΔE 34.4 ± 0.4 kcal/mol
* CC(=C=O)C[SiH3], barrier 54.5 ± 0.4 kcal/mol   ΔE 5.3 ± 0.4 kcal/mol
* CCC[SiH]=C=O, barrier 70.4 ± 0.5 kcal/mol   ΔE 8.6 ± 0.4 kcal/mol
* C/C=C/[SiH3].[C-]#[O+], barrier 72.7 ± 0.5 kcal/mol   ΔE 3.4 ± 0.4 kcal/mol
* C=CC(=O)[SiH2]C, barrier 94.8 ± 0.5 kcal/mol   ΔE -2.1 ± 0.4 kcal/mol

From FCC(Br)N=C=C=C=S
* FC/C=N\C(Br)=C=C=S, barrier 41.8 ± 0.7 kcal/mol   ΔE 10.7 ± 0.7 kcal/mol
* FC/C=N/C#CC(=S)Br, barrier 46.2 ± 0.7 kcal/mol   ΔE 14.1 ± 0.7 kcal/mol
* F/C=C/Br.N#CC=C=S, barrier 51.7 ± 0.7 kcal/mol   ΔE 7.9 ± 0.7 kcal/mol
* F/C=C\Br.N#CC=C=S, barrier 52.8 ± 0.7 kcal/mol   ΔE 7.1 ± 0.8 kcal/mol
* F/C=C/Br.N=C=C=C=S, barrier 65.2 ± 2.1 kcal/mol   ΔE 22.4 ± 0.7 kcal/mol
* C=C(Br)N=C=C=C=S.F, barrier 66.9 ± 0.6 kcal/mol   ΔE 9.1 ± 0.6 kcal/mol

From C=CO[C@@H](C)[BH2-][O+]1C[C@H]1C(C)=S
* C=CO[C@@H](C)[BH2-]O[C@H]1C[S+]=C1C, barrier 32.0 ± 0.8 kcal/mol   ΔE 8.0 ± 0.9 kcal/mol
* CC(=S)[C@@H]1C[C@H]2O[C@@H](C)[BH2-][O+]2C1, barrier 34.6 ± 0.8 kcal/mol   ΔE -46.5 ± 0.8 kcal/mol
* C/C1=C2/C[O+]2[BH2-]C(C)OCCS1, barrier 45.3 ± 0.9 kcal/mol   ΔE 7.0 ± 0.8 kcal/mol
* C=COC(C)[BH2-]/[O+]=C(\C)C(C)=S, barrier 50.3 ± 0.9 kcal/mol   ΔE -25.3 ± 0.8 kcal/mol

From CC1CC=COC1=O
* C=CC=O.CC=C=O, barrier 68.2 ± 0.3 kcal/mol   ΔE 46.0 ± 0.3 kcal/mol
* CC(=C=O)CCC=O, barrier 69.2 ± 0.3 kcal/mol   ΔE 24.1 ± 0.3 kcal/mol
* CC(C=O)/C=C\C=O, barrier 76.3 ± 0.3 kcal/mol   ΔE 22.9 ± 0.3 kcal/mol
* C=CCOC(=O)C=C, barrier 79.2 ± 0.3 kcal/mol   ΔE 20.2 ± 0.3 kcal/mol
* CCC(=O)/C=C\C=O, barrier 96.3 ± 0.3 kcal/mol   ΔE 18.4 ± 0.3 kcal/mol

From CCONCN
* C=NOCC.N, barrier 56.3 ± 0.4 kcal/mol   ΔE 6.2 ± 0.4 kcal/mol
* CCO.N=CN, barrier 62.9 ± 0.4 kcal/mol   ΔE -29.7 ± 0.4 kcal/mol
* C=C.NCNO, barrier 70.1 ± 0.4 kcal/mol   ΔE 19.2 ± 0.4 kcal/mol